Reactions found by calculation (gas phase, electronic energies; relative to the pair in contact; products in contact)

reactant: FC(F)(F)c1ccc(C=[NH:1])cc1.[O-][N+]([O-])=[CH2:2]
product: [O-]N([O-])[CH2:2]/[NH+:1]=C/c1ccc(C(F)(F)F)cc1
bonds: formed N1-C2
reaction energy: 0.46 ± 0.05 eV
barrier: 1.05 ± 0.05 eV

reactant: C=[N+:2]([O-:3])[O-:4].FC(F)(F)c1ccc(C=[NH:1])cc1
product: C=[N:2][OH:3].FC(F)(F)c1ccc(/C=[N:1]/[O-:4])cc1
bonds: broken N1-H5, N2-O4; formed N1-O4, H5-O3
reaction energy: 0.05 ± 0.05 eV
barrier: 2.58 ± 0.05 eV

reactant: NC(=O)C[OH:1].[O-][N+]([O-])=[CH2:2]
product: NC(=O)C[O-:1].O=[N+]([O-])[CH3:2]
bonds: broken O1-H3; formed H3-C2
reaction energy: 0.15 ± 0.03 eV
barrier: 0.22 ± 0.03 eV

reactant: N[C:1](CO)=[O:2].[O-][N+:4](=[CH2:3])[O-:5]
product: N[C:1](CO)=[O:5].O=[N:4][CH2:3][O-:2]
bonds: broken C1-O2, N4-O5; formed C1-O5, O2-C3
reaction energy: -0.86 ± 0.03 eV
barrier: 1.68 ± 0.03 eV

reactant: N#C[CH2:2]C(=O)CCl.[Cl-:1]
product: N#C/[CH:2]=C(/[O-])CCl.[ClH:1]
bonds: broken C2-H3; formed Cl1-H3
reaction energy: 0.53 ± 0.02 eV
barrier: 0.82 ± 0.02 eV

reactant: N#[C:3][CH2:2]C(=O)CCl.[Cl-:1]
product: N#[C-:3].O=C(CCl)[CH2:2][Cl:1]
bonds: broken C2-C3; formed Cl1-C2
reaction energy: 1.69 ± 0.02 eV
barrier: 2.07 ± 0.02 eV

reactant: N#[C:3][CH2:2]C(=O)CCl.[Cl-:1]
product: N#[C:3][Cl:1].[O-]C(CCl)=[CH2:2]
bonds: broken C2-C3; formed Cl1-C3
reaction energy: 2.35 ± 0.02 eV
barrier: 3.09 ± 0.02 eV

reactant: N#C[CH2:3]C(=O)[CH2:1]Cl.[Cl-:2]
product: N#C[CH2:3]/C([O-])=[CH:1]/Cl.[ClH:2]
bonds: broken C1-H4, C3-H5; formed Cl2-H5, H4-C3
reaction energy: 1.61 ± 0.02 eV
barrier: 3.42 ± 0.03 eV